Substituent effects on [R]CC(O)(Cl)OC (loss of methanol), calculated (gas phase, no zero-point energy; products apart; lowest routes found; ±0.02 eV)

R = 4-pyridyl: COC(O)(Cl)Cc1ccncc1 → CO.O=C(Cl)Cc1ccncc1

| R | barrier relative to R = H (eV) | reaction energy (eV) |
|---|---|---|
| H | 0.00 | 0.33 |
| ethyl | 0.00 | 0.31 |
| trifluoromethoxy | 0.03 | 0.49 |
| formyl | 0.14 | 0.56 |
| 4-pyridyl | 0.27 | 0.43 |
(R = H: 1.88 eV)